Calculated reaction path (gas phase, electronic energies; ±0.7 kcal/mol)

CC(=O)C(O)(Br)OCN → Br.CC(=O)C(=O)OCN (loss of hydrogen bromide)

Reactant (Å):
C 2.010 0.630 -1.120
C 0.635 1.209 -1.188
O 0.354 2.278 -1.681
C -0.515 0.417 -0.561
O -1.617 1.177 -0.379
Br -0.905 -0.954 -2.069
O -0.121 -0.242 0.541
C -1.188 -0.915 1.285
N -0.646 -1.777 2.261
H 2.678 1.216 -1.741
H 1.996 -0.410 -1.437
H 2.344 0.655 -0.084
H -1.523 1.923 -0.995
H -1.775 -1.478 0.562
H -1.798 -0.145 1.747
H -0.085 -2.508 1.849
H -0.098 -1.282 2.947

Transition state (Å), 17 kcal/mol above it:
C 1.996 0.458 -1.236
C 0.713 1.216 -1.112
O 0.548 2.378 -1.388
C -0.428 0.568 -0.323
O -1.658 0.803 -0.570
Br -0.720 -0.376 -3.026
O -0.097 -0.045 0.741
C -1.219 -0.710 1.558
N -0.683 -1.569 2.500
H 2.515 0.817 -2.119
H 1.819 -0.609 -1.317
H 2.606 0.667 -0.355
H -1.700 0.808 -1.589
H -1.819 -1.223 0.815
H -1.754 0.119 2.005
H -0.219 -2.377 2.123
H -0.149 -1.129 3.229

Product (Å), at 1 kcal/mol:
C 1.939 0.393 -1.159
C 0.674 1.183 -1.032
O 0.489 2.265 -1.530
C -0.476 0.559 -0.224
O -1.636 0.674 -0.531
Br -1.296 -0.150 -3.799
O -0.030 -0.100 0.840
C -1.082 -0.683 1.694
N -0.520 -1.327 2.811
H 2.653 0.948 -1.757
H 1.716 -0.562 -1.636
H 2.344 0.177 -0.172
H -1.722 0.483 -2.595
H -1.638 -1.383 1.077
H -1.731 0.133 1.996
H 0.059 -2.113 2.557
H 0.003 -0.698 3.400

Changing bonds at start, saddle and product (Å; atoms numbered as listed): C4-Br6 2.08, 2.88, 3.74; O5-H13 0.97, 1.02, 2.08; Br6-H13 3.13, 2.10, 1.43


CC(C)[C@@](C)(Cl)[C@](C)(Cl)ON → C=C(ON)C(C)(Cl)C(C)C.Cl (loss of hydrogen chloride)

Reactant (Å):
C -1.308 -1.441 -1.443
C 0.035 -0.714 -1.377
C 1.111 -1.713 -0.950
C 0.084 0.632 -0.601
C 1.336 1.407 -0.997
Cl -1.302 1.640 -1.219
C -0.091 0.567 0.945
C -0.419 1.891 1.614
Cl 1.511 0.037 1.701
O -1.035 -0.424 1.182
N -1.382 -0.640 2.544
H -1.530 -1.953 -0.512
H -2.130 -0.770 -1.673
H -1.250 -2.186 -2.238
H 0.270 -0.399 -2.397
H 0.892 -2.125 0.034
H 1.114 -2.536 -1.664
H 2.111 -1.287 -0.928
H 1.376 2.379 -0.510
H 2.233 0.853 -0.735
H 1.317 1.568 -2.072
H -1.448 2.164 1.395
H 0.236 2.673 1.242
H -0.270 1.817 2.687
H -1.773 0.232 2.889
H -0.501 -0.788 3.031

Transition state (Å), 29 kcal/mol above it:
C -1.431 -1.307 -1.667
C -0.084 -0.598 -1.538
C 0.996 -1.566 -1.051
C -0.085 0.719 -0.734
C 1.293 1.380 -0.768
Cl -1.274 1.860 -1.489
C -0.541 0.638 0.709
C -0.356 1.708 1.616
Cl 1.844 0.089 2.834
O -0.931 -0.536 1.057
N -1.189 -0.828 2.459
H -1.695 -1.841 -0.759
H -2.233 -0.616 -1.916
H -1.359 -2.037 -2.473
H 0.199 -0.262 -2.540
H 0.840 -1.862 -0.016
H 0.961 -2.464 -1.666
H 1.996 -1.146 -1.135
H 1.238 2.420 -0.461
H 1.975 0.856 -0.100
H 1.670 1.338 -1.788
H -1.031 1.744 2.462
H -0.193 2.666 1.145
H 0.662 1.277 2.114
H -1.820 -0.092 2.770
H -0.262 -0.658 2.885

Product (Å), at 12 kcal/mol:
C -1.140 -1.476 -1.698
C 0.026 -0.515 -1.485
C 1.151 -1.237 -0.745
C -0.295 0.837 -0.795
C 0.794 1.851 -1.117
Cl -1.820 1.529 -1.498
C -0.540 0.720 0.695
C 0.091 1.444 1.629
Cl 1.760 -1.262 3.083
O -1.487 -0.223 0.941
N -1.870 -0.413 2.297
H -1.532 -1.846 -0.756
H -1.951 -1.009 -2.249
H -0.780 -2.326 -2.279
H 0.393 -0.230 -2.474
H 0.795 -1.626 0.210
H 1.486 -2.087 -1.338
H 2.016 -0.602 -0.561
H 0.539 2.834 -0.728
H 1.751 1.539 -0.704
H 0.887 1.928 -2.198
H -0.140 1.357 2.679
H 0.817 2.183 1.340
H 1.423 -0.326 2.266
H -2.161 0.501 2.636
H -1.021 -0.663 2.802

Bond lengths, start to saddle to product (Å; atoms in order): C7-Cl9 1.85, 3.24, 3.86; C8-H24 1.09, 1.21, 2.31; Cl9-H24 2.70, 1.82, 1.29